Calculated reactions, lowest barriers found (electronic energies, gas phase; reactants and products apart)

Start: CC1CSC1=N.CS/C(N)=N\N
  CSC(=N)N(N)[C@@]1(N)SC[C@H]1C   barrier 115 ± 4 kJ/mol, ΔE = -17 ± 4 kJ/mol
  CS/C(N)=N\NC(=N)C(C)CS   barrier 144 ± 4 kJ/mol, ΔE = -84 ± 4 kJ/mol
  CS/C(=N\N)NC(=N)C(C)CS   barrier 162 ± 4 kJ/mol, ΔE = -80 ± 4 kJ/mol
  CS/C(=N\N)N[C@@]1(N)SC[C@H]1C   barrier 179 ± 4 kJ/mol, ΔE = -43 ± 4 kJ/mol

* * *

Start: CCOC(C#CC=O)CC
  CC=O.CCC=C=CC=O   barrier 178 ± 2 kJ/mol, ΔE = -5 ± 2 kJ/mol
  CCC1OCC/C1=C\C=O   barrier 284 ± 2 kJ/mol, ΔE = -147 ± 2 kJ/mol
  C/C=C/C#CC=O.CCO   barrier 299 ± 2 kJ/mol, ΔE = 52 ± 2 kJ/mol
  C=C.CCC(O)C#CC=O   barrier 299 ± 2 kJ/mol, ΔE = 83 ± 2 kJ/mol
  CCO[C@@H]1C(=C=CO)[C@H]1C   barrier 333 ± 2 kJ/mol, ΔE = 104 ± 2 kJ/mol